Calculated reaction energies (gas phase, electronic energies; reactants and products apart; closed-shell steps only; from a machine-learned potential)

# C1=CO[SiH2]C1.C=C=CCCC
  CCC/C=C/CC1C=C[SiH2]O1   ΔE = -1.62 ± 0.03 eV  (addition)
  CCCC#CCC1CO[SiH2]C1   ΔE = -1.05 ± 0.03 eV  (addition)
  C#CCCC.CC1=CC[SiH2]O1   ΔE = -0.24 ± 0.03 eV


# O=C1O[C@H](NO)C[C@H]1O
  O=C(O)C(O)C/C=N/O   ΔE = -0.21 ± 0.03 eV
  O=C(O)C(O)C/C=N\O   ΔE = -0.16 ± 0.03 eV
  O=C1ON[C@@H](O)C[C@H]1O   ΔE = 0.01 ± 0.03 eV
  N=C1CC(O)C(=O)O1.O   ΔE = -1.35 ± 0.03 eV  (loss of water)
  O[C@@H]1C[C@@H]2O[C@@]1(O)N2O   ΔE = 1.34 ± 0.03 eV
  O=C1O[C@H](O)NC[C@H]1O   ΔE = -1.42 ± 0.03 eV


# CSCC=[N+]([O-])[O-]
  CO/[N+]([O-])=C\C[S-]   ΔE = 0.68 ± 0.02 eV  ([1,5] shift of a group)


# C=CC[SiH3].FCC1C[SiH2]1
  C=CC[SiH2]C(CF)C[SiH3]   ΔE = -1.63 ± 0.03 eV
  C[C@H](C[SiH3])[Si@H]1C[C@@H]1CF   ΔE = -1.27 ± 0.03 eV  (addition)


# C=C(C)OC(C)(O)O
  CC(=O)O.CC(C)=O   ΔE = -0.68 ± 0.01 eV  (loss of acetic acid)
  C=C(C)O.CC(=O)O   ΔE = -0.20 ± 0.01 eV  (loss of acetic acid)
  C=C(C)OC(C)=O.O   ΔE = -0.05 ± 0.01 eV  (loss of water)
  C=C(O)O.CC(C)=O   ΔE = 0.49 ± 0.01 eV  (loss of acetone)


# N=C(CO)CO.O=C1OC2=CON12
  O=C=CO/N=C(/[O-])[NH+]=C(CO)CO   ΔE = -2.36 ± 0.04 eV
  N=C(CO)COC1(O)OC2=CON21   ΔE = -0.39 ± 0.04 eV  (addition)


# ClCNN1CC1
  C=NN1CC1.Cl   ΔE = 0.51 ± 0.02 eV  (loss of hydrogen chloride)
  C=[NH+][N-]CCCl   ΔE = 0.07 ± 0.02 eV
  ClC[NH2+]N1[CH-]C1   ΔE = 2.95 ± 0.02 eV  ([1,3] hydrogen shift)


# C=C(N)C(C)(CC)OC
  C=O.CC/C(C)=C(/C)N   ΔE = 0.54 ± 0.03 eV  (loss of formaldehyde)
  C=O.CC/C(C)=C(\C)N   ΔE = 0.54 ± 0.03 eV  (loss of formaldehyde)
  CCC(C)(OC)C(C)=N   ΔE = -0.12 ± 0.03 eV  ([1,3] hydrogen shift)
  C=C.CO/C(C)=C(/C)N   ΔE = 1.16 ± 0.03 eV  (loss of ethylene)
  CC[C@]1(OC)C[C@]1(C)N   ΔE = 0.49 ± 0.03 eV
  C=C(CC)OC.C=CN   ΔE = 0.99 ± 0.03 eV